Calculated reactions, lowest barriers found (gas phase, no zero-point energy; products apart; closed-shell steps only; machine-learned potential)

From CC(=N)P1CCO1
* C=C.CC(=N)P=O, barrier 174 ± 2 kJ/mol   energy change 72 ± 2 kJ/mol
* CC12CCOP1N2, barrier 241 ± 9 kJ/mol   energy change -55 ± 2 kJ/mol
* C=CO/P=C(/C)N, barrier 270 ± 2 kJ/mol   energy change 4 ± 2 kJ/mol
* C=O.C=PC(C)=N, barrier 283 ± 2 kJ/mol   energy change 145 ± 2 kJ/mol
* CC(=N)PCC=O, barrier 350 ± 3 kJ/mol   energy change 10 ± 2 kJ/mol
* CC(=N)/P=C/CO, barrier 371 ± 2 kJ/mol   energy change 68 ± 2 kJ/mol

* * *

From COC1CC(=O)C(=C=O)C1=O
* C=O.O=C=C1C(=O)CC=C1O, barrier 259 ± 2 kJ/mol   energy change 99 ± 2 kJ/mol
* COC1C=C(O)C(=C=O)C1=O, barrier 317 ± 2 kJ/mol   energy change 66 ± 2 kJ/mol
* COC1=C(O)C(=C=O)C(=O)C1, barrier 350 ± 2 kJ/mol   energy change 63 ± 2 kJ/mol
* C=C(OC)C(=O)C(=C=O)C=O, barrier 367 ± 2 kJ/mol   energy change 66 ± 2 kJ/mol
* O=C=C1C(=O)[C@@H]2C[C@@]1(O)CO2, barrier 383 ± 2 kJ/mol   energy change 39 ± 2 kJ/mol
* CO/C=C/C(=O)C(=C=O)C=O, barrier 436 ± 9 kJ/mol   energy change 66 ± 2 kJ/mol
* O=C1C[C@@H]2OC[C@@]1([C]O)C2=O, barrier 440 ± 2 kJ/mol   energy change 245 ± 2 kJ/mol

* * *

From CSCC(C)(N)ON
* CSCC(C)=N.NO, barrier 223 ± 2 kJ/mol   energy change 68 ± 2 kJ/mol
* C=C(N)CSC.NO, barrier 254 ± 2 kJ/mol   energy change 79 ± 2 kJ/mol
* CS[CH-]C(C)([NH3+])ON, barrier 280 ± 2 kJ/mol   energy change 232 ± 2 kJ/mol
* C=C(CSC)ON.N, barrier 325 ± 2 kJ/mol   energy change 97 ± 2 kJ/mol
* CC(=N)ON.CSC, barrier 363 ± 2 kJ/mol   energy change 53 ± 2 kJ/mol